Computed reactions, easiest found (gas phase, no zero-point energy; reactants and products apart; closed-shell steps only; machine-learned potential)

reaction, barrier, reaction energy (kJ/mol)
CNC(SS)/C(O)=C(\Cl)C=N -> CNC(SS)C(=O)/C(Cl)=C\N | 10 ± 3 | -36 ± 3
CNC(SS)/C(O)=C(\Cl)C=N -> CNC1S(=S)C1(O)C(Cl)C=N | 107 ± 3 | 61 ± 3
CCCSC[N+](=O)[O-] -> C=[N+]([O-])O.CCC=S | 211 ± 2 | 142 ± 2
CCCSC[N+](=O)[O-] -> CCCSCON=O | 227 ± 2 | 6 ± 2
CCCSC[N+](=O)[O-] -> CCCS/C=[N+](\[O-])O | 262 ± 2 | 46 ± 2
CCCSC[N+](=O)[O-] -> CCCS/C=[N+](/[O-])O | 270 ± 2 | 58 ± 2
CCCSC[N+](=O)[O-] -> C=S.CCCON=O | 321 ± 3 | 109 ± 2
CCCSC[N+](=O)[O-] -> CCCS(=O)CN=O | 367 ± 9 | 56 ± 2
CCC(=C=S)C=N -> CCC1=CNC1=S | 167 ± 2 | 50 ± 2
CCC(=C=S)C=N -> C#N.CCC#CS | 193 ± 2 | 113 ± 2
CCC(=C=S)C=N -> N=CC1(C=S)CC1 | 236 ± 9 | 28 ± 2
CCC(=C=S)C=N -> CCc1[c-][sH+]nc1 | 247 ± 2 | 189 ± 2
CCC(=C=S)C=N -> C=C.N=CC#CS | 259 ± 2 | 191 ± 2
CCC(=C=S)C=N -> C=C.NC=C=C=S | 309 ± 2 | 140 ± 2
BC(C)CCO.CC[SiH2]C#N -> CC[SiH2]C(=N)BC(C)CCO | 97 ± 3 | -4 ± 3
C=C(C)CSCCl -> C=C(C)C.S=CCl | 173 ± 2 | 91 ± 2
C=C(C)CSCCl -> C=C(C)CCl.C=S | 309 ± 9 | 113 ± 2
C=C(C)CSCCl -> C=C(C)C=S.CCl | 324 ± 9 | 74 ± 2
C=C(C)CSCCl -> C=C(C)CCSCl | 329 ± 3 | 12 ± 2
C=C(C)CSCCl -> CC1(C)CSC1Cl | 359 ± 2 | -19 ± 2
CO/C=N/O.CP(C)CON -> COC(NO)NOCP(C)C | 213 ± 3 | -42 ± 3
O/C(=C\F)N1NO1.ONCOP -> O[C@H]([C@@H](F)ONCOP)N1NO1 | 254 ± 4 | -107 ± 4
O=C(O)CSCc1ccc(Cl)cc1 -> OC(O)=CSCc1ccc(Cl)cc1 | 289 ± 4 | 74 ± 4
O=C(O)CSCc1ccc(Cl)cc1 -> OC1=CSC[C@H]2C=CC(Cl)=C[C@@H]2O1 | 303 ± 4 | 217 ± 4
O=C(O)CSCc1ccc(Cl)cc1 -> CSCc1ccc(Cl)cc1.O=C=O | 330 ± 4 | -24 ± 4
COCONN.O=C=NCBr -> COCONNC(=O)NCBr | 138 ± 3 | -110 ± 3
CC(/C=C/[SiH3])NN -> CC(=N)/C=C/[SiH3].N | 276 ± 2 | -63 ± 2
CC(/C=C/[SiH3])NN -> CC(/[C-]=C/[SiH3])[NH2+]N | 291 ± 2 | 269 ± 2
CC(/C=C/[SiH3])NN -> C=C/C=C/[SiH3].NN | 304 ± 2 | 80 ± 2
CC(/C=C/[SiH3])NN -> C[C@H]1NN[C@H]1C[SiH3] | 376 ± 2 | 30 ± 2
FC(F)C1=CC1 -> F/C=C1\CC1F | 264 ± 2 | -24 ± 2
FC(F)C1=CC1 -> FC=C=CCF | 282 ± 2 | -38 ± 2
FC(F)C1=CC1 -> F[C@H]1[C@H]2C[C@@]12F | 311 ± 2 | 1 ± 2
FC(F)C1=CC1 -> F[C@H]1[C@@H]2C[C@]12F | 318 ± 9 | 24 ± 2
FC(F)C1=CC1 -> FC(F)=C1C=C1.[H][H] | 347 ± 2 | 204 ± 2
C=CC(=O)N(C)C(C)Cl -> C=CC(=O)N(C)C=C.Cl | 140 ± 3 | 74 ± 3
C=CC(=O)N(C)C(C)Cl -> C/N=C(/C)Cl.CC=C=O | 243 ± 3 | 117 ± 3
C=CC(=O)N(C)C(C)Cl -> CC(Cl)N(C)C1=CCO1 | 246 ± 3 | 146 ± 3
C=CC(=O)N(C)C(C)Cl -> C=NC(C)Cl.CC=C=O | 255 ± 3 | 144 ± 3
C=CC(=O)N(C)C(C)Cl -> C=C=C=O.CNC(C)Cl | 326 ± 3 | 220 ± 3
C=CC(=O)N(C)C(C)Cl -> C=CC(=O)Cl.C=CNC | 348 ± 3 | 122 ± 3
C=CC(=O)N(C)C(C)Cl -> CN1C(=O)CCCC1Cl | 403 ± 3 | -98 ± 3